Easiest reactions found, calculated (gas phase, no zero-point energy; relative to separate molecules; products in contact; closed-shell steps only)

product, barrier, reaction energy (kJ/mol)

**C=CC/C=C/C.CN(C)C**
C=CCCC(C)CN(C)C	260 ± 9	-93 ± 3
C=CCC(C(C)C)N(C)C	353 ± 3	-87 ± 3


**C=C(C)/C=C/C.CN(C)C**
C/C=C/C(C)(C)CN(C)C	299 ± 9	-75 ± 3


**C#CCC(=C)C.CN(C)C**
C#CCC(C)(C)CN(C)C	327 ± 3	-102 ± 3


**C=CC.CN(C)C**
CC(C)CN(C)C	243 ± 9	-105 ± 2
CCC(C)N(C)C	332 ± 2	-100 ± 2
CCCCN(C)C	396 ± 3	-99 ± 2


**C/C=C/C1CO1.CN(C)C**
CC[C@@H](CN(C)C)[C@@H]1CO1	396 ± 3	-92 ± 3


**C/C=C/[N+](=O)[O-].CN(C)C**
C/C=C/N([O-])O.C=[N+](C)C	182 ± 9	176 ± 9
CC(C)C(N(C)C)[N+](=O)[O-]	317 ± 3	-125 ± 3


**C/C=C/Cl.CN(C)C**
C[C@@H](Cl)[C@H](C)N(C)C	309 ± 3	-108 ± 2


**C/C=C/B(O)O.CN(C)C**
CC(CB(O)O)CN(C)C	332 ± 3	-91 ± 3